Calculated barriers (gas phase, electronic energies; relative to separate molecules; closed-shell steps only)

# N[C@H]1[C@@H](N=O)N=C(O)[C@@H]1O
  N=CC(O)/C(O)=N\C=N/O   Ea = 31.5 ± 0.7 kcal/mol
  N/C=C(O)/C(O)=N\C=N/O   Ea = 39.5 ± 0.7 kcal/mol
  N[C@H]1[C@@H](N=O)NC(=O)[C@@H]1O   Ea = 40.7 ± 0.7 kcal/mol
  NC1C=C(O)N=C1N=O.O   Ea = 71.6 ± 0.7 kcal/mol


# C=C(O)C(Cl)OCCl
  O/C(=C/OCCl)CCl   Ea = 49.8 ± 0.6 kcal/mol
  C/C(O)=C/Cl.O=CCl   Ea = 49.8 ± 0.6 kcal/mol
  C/C(O)=C\Cl.O=CCl   Ea = 52.0 ± 0.6 kcal/mol
  O[C@]1(Cl)C[C@H]1OCCl   Ea = 58.6 ± 0.6 kcal/mol
  CC(=O)C(Cl)OCCl   Ea = 64.5 ± 0.6 kcal/mol
  C=O.O/C(=C\Cl)CCl   Ea = 64.9 ± 0.6 kcal/mol
  C[C@@]1(O)[C@@H](Cl)O[C@H]1Cl   Ea = 71.6 ± 2.1 kcal/mol
  C=C(O)C=O.ClCCl   Ea = 73.1 ± 0.6 kcal/mol


# C=C=C1CC1F.NC(S)=C=CCN1OS1
  C/C(=C1/C[C@H]1F)[C@@](N)(S)C#CCN1OS1   Ea = 37.9 ± 1.1 kcal/mol


# O=C(Cl)C1=NN2CC12
  O=C(Cl)C1=CCN=N1   Ea = 27.4 ± 2.2 kcal/mol
  O=C(Cl)[C@]12C[C@H]1N=N2   Ea = 31.2 ± 0.6 kcal/mol
  C=C1N=NC1C(=O)Cl   Ea = 55.7 ± 2.1 kcal/mol
  O=C(Cl)c1ccn[nH]1   Ea = 66.6 ± 0.6 kcal/mol


# CSC(C)=C=NC(C)N
  CC=N.CSC(C)C#N   Ea = 26.5 ± 0.7 kcal/mol
  C=CN.CSC(C)C#N   Ea = 32.0 ± 0.7 kcal/mol
  C=S.CC#CNC(C)N   Ea = 51.3 ± 0.7 kcal/mol
  CC#C/N=C(/C)N.CS   Ea = 73.2 ± 2.1 kcal/mol


# COC(OC)C(C)F
  C=CC(OC)OC.F   Ea = 62.6 ± 0.6 kcal/mol
  CC=C(OC)OC.F   Ea = 69.1 ± 0.6 kcal/mol
  CO.CO/C=C(\C)F   Ea = 73.3 ± 0.6 kcal/mol
  CO.CO/C=C(/C)F   Ea = 74.6 ± 0.6 kcal/mol
  CO[C@H]1OC[C@@H]1C.F   Ea = 91.4 ± 0.6 kcal/mol
  C.C=O.CC(F)C=O   Ea = 92.1 ± 0.6 kcal/mol
  CO[C@H](C)[C@H](F)OC   Ea = 112.0 ± 0.6 kcal/mol
  C=O.C[OH+][CH-]C(C)F   Ea = 119.2 ± 0.7 kcal/mol


# CC/C(C)=C1\OCCC1S
  CC[C@H](C)[C@@]12OCC[C@@H]1S2   Ea = 38.6 ± 0.7 kcal/mol
  CC/C(C)=C1/C=CCO1.S   Ea = 61.0 ± 2.1 kcal/mol
  CCO/C(C=S)=C(/C)CC   Ea = 82.1 ± 0.7 kcal/mol
  CC[C@H](C)C1=[O+][CH-]C[C@H]1S   Ea = 85.0 ± 0.7 kcal/mol
  CCC(C)=C=C(S)CCO   Ea = 86.0 ± 0.7 kcal/mol


# C/C(=N\O)NC(C)Br
  C/C=[NH+]/C(C)=N/O.[Br-]   Ea = 23.9 ± 0.6 kcal/mol
  C/C(=N\C(C)Br)NO   Ea = 54.3 ± 0.6 kcal/mol
  C/C(N[O-])=[NH+]/C(C)Br   Ea = 59.1 ± 0.6 kcal/mol
  C=CBr.CC(=N)NO   Ea = 64.4 ± 0.6 kcal/mol
  Br.C=CN/C(C)=N/O   Ea = 79.8 ± 0.6 kcal/mol
  C[C@@H](Br)N[C@H](C)N=O   Ea = 85.3 ± 0.7 kcal/mol


# CCC(C)(C)/C(F)=C/C(O)O
  CCC(C)(C)/C(F)=C/C=O.O   Ea = 46.9 ± 0.8 kcal/mol
  CCC(C)(C)[C@H](F)[C@@H]1O[C@@H]1O   Ea = 79.4 ± 0.8 kcal/mol
  CC(C)(C)C/C(F)=C/C(O)O   Ea = 130.1 ± 0.8 kcal/mol


# CN[SiH2]CC(C)CF
  CN[SiH](F)CC(C)C   Ea = 61.7 ± 0.7 kcal/mol
  C=C(C)C[SiH2]NC.F   Ea = 63.9 ± 0.6 kcal/mol
  CC(C)CF.CN=[SiH2]   Ea = 83.7 ± 0.6 kcal/mol
  CCC(F)C[SiH2]NC   Ea = 87.4 ± 0.6 kcal/mol
  C=C(C)C.CN[SiH2]F   Ea = 113.0 ± 0.6 kcal/mol


# O/N=C(/S)C1CS1
  ONC(=S)C1CS1   Ea = 32.5 ± 0.5 kcal/mol
  O=N/C(S)=C/CS   Ea = 48.2 ± 0.5 kcal/mol
  O/N=C(S)\C=C\S   Ea = 50.3 ± 2.1 kcal/mol
  ON/C(S)=C\C=S   Ea = 60.8 ± 0.5 kcal/mol
  C=C(S)/C(S)=N\O   Ea = 61.9 ± 2.1 kcal/mol
  CS/C=C(\S)N=O   Ea = 70.0 ± 0.5 kcal/mol


# CSC1=C(O)C1.[SiH3][C@H]1C[C@@H]1S
  CS[C@H]1C[C@]1(O)S[C@H]1C[C@@H]1[SiH3]   Ea = 35.8 ± 2.1 kcal/mol
  CS[C@H]1C[C@]1(O)[SiH2][C@H]1C[C@@H]1S   Ea = 42.9 ± 0.8 kcal/mol